[1,5] shift of a group: 12 computed examples (gas phase, no zero-point energy; closed-shell steps only)

(barrier; kJ/mol)
[BH3-]C(/C=[O+]\C)C(=O)OC → [BH3-]C(C=O)/C(OC)=[O+]/C: 246 ± 3
CCC1=C(C)OCC1=O → CC/C(C(C)=O)=C1/CO1: 227 ± 2
CN=C=C(Cl)/C=C(/Cl)OO → C/N=C(O)/C(Cl)=C\C(=O)Cl: 9 ± 3
CSCOOC1=CC=CC1O → CSCOOC1=CC(O)C=C1: 226 ± 3
CC1CC=C(F)C1=S → C=C/C(F)=C1/SC1C: 245 ± 2
CC1CC=C(Br)N=C1CN → CC1CC=C(CN)N=C1Br: 271 ± 3
CC1(O)SC(Cl)=NC1=S → CC1(O)S/C1=N/C(=S)Cl: 114 ± 3
NN1C=C1N=C=O → NC(=O)/N=C1C=N/1: 84 ± 3
CSCOOC1=CC=CC1O → CSCOOC1(O)C=CC=C1: 186 ± 3
O=C=C(Cl)N=C1NN1 → N=C1N=C(Cl)C(=O)N1: 88 ± 3
CC=C=CC1=CC1 → C#C/C=C1/CC1C: 343 ± 1
CCCN=C=CC=O → CCCO/C=C\C#N: 252 ± 2